Easiest reactions found, calculated (gas phase, electronic energies)

CC[C@@]1([C@H](C)CCO)CS1
- CC/C(=C/S)C(C)CCO: reaction energy 13 ± 3 kJ/mol, barrier 224 ± 9 kJ/mol
- C/C=C(\CS)C(C)CCO: reaction energy 13 ± 3 kJ/mol, barrier 235 ± 3 kJ/mol
- C/C=C(/CS)C(C)CCO: reaction energy 20 ± 3 kJ/mol, barrier 241 ± 3 kJ/mol